Computed activation energies (gas phase, electronic energies; ±0.8 kcal/mol)

From CC#CC(=S)C(N)=C(C)C
→ C=C(C)/C(N)=C(\S)C#CC: activation energy 27.6 kcal/mol  ([1,5] hydrogen shift)
From CB(C)C(F)(CBr)C(F)=C=S
→ C=C(F)C(F)=C=S.CB(C)Br: activation energy 25.2 kcal/mol
→ CB(C)F.FC(=C=C=S)CBr: activation energy 33.9 kcal/mol
→ CB(C)C(F)(Br)CC(F)=C=S: activation energy 39.7 kcal/mol
→ CB1C[C@@](F)(C=S)[C@]1(F)CBr: activation energy 42.8 kcal/mol
→ CB(C)/C(CBr)=C(\F)C(F)=S: activation energy 45.4 kcal/mol  ([1,3] shift of a group)
→ CB1CC(S)=C(F)C1(F)CBr: activation energy 50.4 kcal/mol